[1,2] shift of a group: 12 computed examples (gas phase, no zero-point energy; closed-shell steps only; machine-learned potential)

(barrier, reaction energy; kcal/mol)
BC#CC(=O)COCP → BC#CC(=O)CO[PH2]=C: 64.3 ± 0.6, 5.0 ± 0.6
CP[C@H](O)[C@H](C)C1=CC1 → CC(C=[PH](C)O)C1=CC1: 65.0 ± 0.7, 3.1 ± 0.6
COC1([O-])C=CC(=O)C(c2ccco2)=C1 → COC1C=C([O-])C(c2ccco2)=CC1=O: 10.6 ± 0.6, -2.9 ± 0.6
CB1COC1=S → C[B-]1(C#[S+])CO1: 12.8 ± 0.4, 3.2 ± 0.4
N=NC1=C(Br)CO1 → N=[N+]1[C-]=C(Br)CO1: 57.6 ± 2.1, 38.5 ± 0.5
NSCN1SC=NCS1 → NSC/N=S1/CN=CS1: 41.9 ± 2.1, 6.6 ± 0.6
CNOC(C)(C)ON → C[NH+]([O-])C(C)(C)ON: 64.8 ± 2.1, 13.9 ± 0.6
O=C=C1NOCOC1O → O=C=C1C(O)OC[NH+]1[O-]: 62.4 ± 2.1, 19.6 ± 0.6
NSCN1SC=NCS1 → NSC/N=S1/C=NCS1: 53.2 ± 2.1, 16.0 ± 0.6
CC#CC(P)(Cl)SC → CC#CC(=[PH2]Cl)SC: 31.3 ± 0.6, 3.8 ± 0.6
NCNOCN → NC[NH+]([O-])CN: 57.2 ± 2.0, 11.5 ± 0.4
O=C1SOC([O-])=C=[S+]1 → O=C=C1OSC(=O)S1: 10.7 ± 0.6, -25.5 ± 0.6